Computed reactions and their energies (electronic energies, gas phase; products apart; from a machine-learned potential, ±0.6 kcal/mol)

product, reaction energy (kcal/mol)

Reactions of CC1OC1=C=C(N)N
CC(O)C#CC(=N)N	-26.1
CC1C(=O)C1=C(N)N	-22.5
CC(=O)C=C=C(N)N	-33.1
CC(=C=C(N)N)C=O	-30.4
CCOC#CC(=N)N	-11.3
C=CC(O)=C=C(N)N	-21.6

Reactions of CNC[C@](C)(OC)O[C@@H](C)O
CC=O.CNCC(C)(O)OC	8.4
CC(=O)O.CNCC(C)OC	-4.8
C=O.CNC[C@@H](C)O[C@@H](C)O	16.0
C.CNCC(C)(OC)OC=O	3.7

Reactions of CC(C=O)C(=N)CCN
C/C=C\O.N#CCCN	12.3
CCC(=N)CCNC=O	-20.2
C[C@H](C=O)[C@@]1(N)CCN1	8.3
C/C=C/O.N=C=CCN	40.1
CC(C=O)/C(N)=C/CN	-1.1
C[C@H]1C(CCN)=N[C@H]1O	12.6
CCC=O.N#CCCN	3.8